Computed reactions, easiest found (gas phase, no zero-point energy; products apart; closed-shell steps only; machine-learned potential)

C=C(C#CCC)CCO
* C=C1CCO/C1=C/CC, Ea = 261 ± 2 kJ/mol, ΔE = -85 ± 2 kJ/mol
* C=C=C=CCC.C=CO, Ea = 266 ± 2 kJ/mol, ΔE = 139 ± 2 kJ/mol
* CCC#C[C@@]1(C)C[C@H]1O, Ea = 294 ± 8 kJ/mol, ΔE = 33 ± 2 kJ/mol
* CC=C=C=C(C)CCO, Ea = 305 ± 2 kJ/mol, ΔE = 30 ± 2 kJ/mol
* CCC=C=C1CCOC1, Ea = 322 ± 2 kJ/mol, ΔE = -13 ± 2 kJ/mol

S[C@@H]1CC[C@@H](CCl)O1
* OC(CCl)CCC=S, Ea = 163 ± 2 kJ/mol, ΔE = 47 ± 2 kJ/mol
* S[C@@H]1CC[C@@H](Cl)CO1, Ea = 248 ± 2 kJ/mol, ΔE = -5 ± 2 kJ/mol
* C=C1CCC(S)O1.Cl, Ea = 267 ± 2 kJ/mol, ΔE = 65 ± 2 kJ/mol
* OC(S)CC/C=C/Cl, Ea = 294 ± 2 kJ/mol, ΔE = 56 ± 2 kJ/mol
* S[C@@H]1CCC[C@@H](Cl)O1, Ea = 317 ± 2 kJ/mol, ΔE = -16 ± 2 kJ/mol
* CCC(CCl)OC=S, Ea = 324 ± 2 kJ/mol, ΔE = 30 ± 2 kJ/mol
* OC(CCl)C/C=C\S, Ea = 339 ± 2 kJ/mol, ΔE = 38 ± 2 kJ/mol

CCC(=O)C(O)=S
* CCC1(O)SC1=O, Ea = 100 ± 2 kJ/mol, ΔE = 63 ± 2 kJ/mol
* CCC(=O)C(=O)S, Ea = 143 ± 2 kJ/mol, ΔE = -6 ± 2 kJ/mol
* C/C=C(/O)C(O)=S, Ea = 305 ± 2 kJ/mol, ΔE = 43 ± 2 kJ/mol
* C[C@@H]1S[C@@H](O)C1=O, Ea = 342 ± 2 kJ/mol, ΔE = 49 ± 2 kJ/mol

C#C[C@@H](C)[C@@H](C)N(C)OC
* C#CC(C)/C(C)=N/C.CO, Ea = 246 ± 3 kJ/mol, ΔE = -81 ± 3 kJ/mol
* C=C=CC.C=CN(C)OC, Ea = 274 ± 3 kJ/mol, ΔE = 96 ± 3 kJ/mol
* C#CC(C)C=C.CNOC, Ea = 333 ± 3 kJ/mol, ΔE = 103 ± 3 kJ/mol
* C=C1C[C@H]1[C@@H](C)N(C)OC, Ea = 453 ± 3 kJ/mol, ΔE = 19 ± 3 kJ/mol

O=C1N=CCCN1CCF
* O=C=NCCC/N=C/CF, Ea = 237 ± 3 kJ/mol, ΔE = 51 ± 3 kJ/mol
* O=C=NCC/C=N/CCF, Ea = 241 ± 3 kJ/mol, ΔE = 33 ± 3 kJ/mol
* O=C=NCCC/N=C\CF, Ea = 256 ± 3 kJ/mol, ΔE = 62 ± 3 kJ/mol
* C=CF.OC1=NCCC=N1, Ea = 277 ± 3 kJ/mol, ΔE = 132 ± 3 kJ/mol
* C=CN1CCC=NC1=O.F, Ea = 278 ± 3 kJ/mol, ΔE = 43 ± 3 kJ/mol
* O=C/N=C\C/C=N/CCF, Ea = 370 ± 3 kJ/mol, ΔE = 115 ± 3 kJ/mol
* [C-]#[N+]C(=O)N(CC)CCF, Ea = 376 ± 3 kJ/mol, ΔE = 85 ± 3 kJ/mol
* OC1=NC=CCN1CCF, Ea = 388 ± 3 kJ/mol, ΔE = 33 ± 3 kJ/mol

C=C1C(=O)CC(C)C1(C)C
* C=CCC(=O)C(C)=C(C)C, Ea = 286 ± 2 kJ/mol, ΔE = 89 ± 2 kJ/mol
* C=CC(C)(C)C(=C)C(=C)O, Ea = 319 ± 2 kJ/mol, ΔE = 140 ± 2 kJ/mol
* C=CC(C)(C)C(=C)C(C)=O, Ea = 457 ± 2 kJ/mol, ΔE = 89 ± 2 kJ/mol

CCC(C)C(=O)C1[BH2-][S+]1C
* CCC(C)C(=O)CBSC, Ea = 188 ± 3 kJ/mol, ΔE = -103 ± 3 kJ/mol
* B/C=C(/O)C(C)CC.C=S, Ea = 232 ± 3 kJ/mol, ΔE = 155 ± 3 kJ/mol
* C=[S+][BH2-]CC(=O)C(C)CC, Ea = 269 ± 3 kJ/mol, ΔE = 77 ± 3 kJ/mol
* CCC(C)/C(O)=C1\[BH2-][S+]1C, Ea = 294 ± 3 kJ/mol, ΔE = 58 ± 3 kJ/mol

C=C/C(N)=C(/C)C=O
* CC1=COCC=C1N, Ea = 95 ± 2 kJ/mol, ΔE = 13 ± 2 kJ/mol
* C=C=C(N)/C(C)=C\O, Ea = 153 ± 2 kJ/mol, ΔE = 116 ± 2 kJ/mol
* CC1C(=O)CC=C1N, Ea = 214 ± 2 kJ/mol, ΔE = -64 ± 2 kJ/mol
* C=C1OC=C(C)C1N, Ea = 304 ± 3 kJ/mol, ΔE = 34 ± 2 kJ/mol
* C=C(C=O)/C(N)=C/C, Ea = 328 ± 2 kJ/mol, ΔE = 24 ± 2 kJ/mol